Loss of nitrogen, calculated barrier and reaction energy (gas phase, no zero-point energy; products apart, ions in contact; ±2 kJ/mol)

barrier, reaction energy in kJ/mol
- N=NC1(N)OCC1=O → N#N.NC1=C(O)CO1: 65, -138
- [N-]=[N+]=N[SiH2-](Cl)c1ccc(Cl)cc1 → N#N.N=[SiH-](Cl)c1ccc(Cl)cc1: 196, -203
- N=NC1(N)OCC1=O → N#N.[NH2+]=C=C([O-])CO: 83, -126
- COC(=N)C1N=N1 → COC1=CN1.N#N: 184, 70